Easiest reactions found, calculated (electronic energies, gas phase; products apart; closed-shell steps only; machine-learned potential)

BC/C(CO)=C(/C)Br
1. BC(C)(Br)C(=C)CO; barrier 6 ± 1 kcal/mol   energy change 3 ± 1 kcal/mol
2. C[C@@H](Br)[C@@]1(CO)BC1; barrier 22 ± 1 kcal/mol   energy change 8 ± 1 kcal/mol

C#CCC(=O)C(C)CC
1. CCC(C)c1ccco1; barrier 59 ± 1 kcal/mol   energy change -30 ± 1 kcal/mol
2. C#C/C=C(/O)C(C)CC; barrier 63 ± 1 kcal/mol   energy change 6 ± 1 kcal/mol
3. CC[C@@H](C)[C@@H]1C=C=CO1; barrier 65 ± 1 kcal/mol   energy change 42 ± 1 kcal/mol
4. CC[C@@H](C)[C@H]1C=C=CO1; barrier 65 ± 1 kcal/mol   energy change 41 ± 1 kcal/mol
5. C#C/C=C(\O)C(C)CC; barrier 68 ± 1 kcal/mol   energy change 3 ± 1 kcal/mol
6. C=C=C.CCC(C)=C=O; barrier 70 ± 1 kcal/mol   energy change 28 ± 1 kcal/mol
7. C#CC/C(O)=C(/C)CC; barrier 75 ± 1 kcal/mol   energy change 10 ± 1 kcal/mol
8. C=C1CC(=O)C(CC)C1; barrier 82 ± 1 kcal/mol   energy change -31 ± 1 kcal/mol

C=NCC(F)(CC)CC
1. C=NC=C(CC)CC.F; barrier 55 ± 1 kcal/mol   energy change 12 ± 1 kcal/mol
2. C/C=C(\F)CC.C=NC; barrier 61 ± 1 kcal/mol   energy change 25 ± 1 kcal/mol
3. C=NC/C(=C/C)CC.F; barrier 61 ± 1 kcal/mol   energy change 17 ± 1 kcal/mol
4. C=[NH+][CH-]C(F)(CC)CC; barrier 72 ± 1 kcal/mol   energy change 30 ± 1 kcal/mol
5. CCC1(F)CCCNC1; barrier 72 ± 2 kcal/mol   energy change -17 ± 1 kcal/mol
6. CC[C@@]1(F)CNC[C@@H]1C; barrier 97 ± 1 kcal/mol   energy change -13 ± 1 kcal/mol

C[C@@H](P)[C@]1(N)CCO1
1. C=C(N)C(C)P.C=O; barrier 43 ± 1 kcal/mol   energy change 16 ± 1 kcal/mol
2. CC(P)C(=N)CCO; barrier 53 ± 1 kcal/mol   energy change -7 ± 1 kcal/mol

C/C=C(\CBr)C(Cl)=C=C(C)N
1. C/C=C(/C#CC(C)=N)CBr.Cl; barrier 23 ± 1 kcal/mol   energy change 14 ± 1 kcal/mol
2. C/C(N)=C1\C(Cl)=C(CBr)C1C; barrier 33 ± 1 kcal/mol   energy change -9 ± 1 kcal/mol
3. Br.C=CC(=C)C(Cl)=C=C(C)N; barrier 44 ± 1 kcal/mol   energy change 23 ± 1 kcal/mol
4. C/C=C(CBr)/C(Cl)=C\C(C)=N; barrier 55 ± 1 kcal/mol   energy change -11 ± 1 kcal/mol
5. C=C[C@@]1(CBr)C(Cl)=C1[C@@H](C)N; barrier 69 ± 1 kcal/mol   energy change 26 ± 1 kcal/mol
6. CC(C)/C(CBr)=C(/Cl)C#CN; barrier 78 ± 1 kcal/mol   energy change 8 ± 1 kcal/mol

CC1OC=C=C(O)O1
1. C#CC(=O)O.CC=O; barrier 15 ± 1 kcal/mol   energy change -14 ± 1 kcal/mol
2. CC1OC=CC(=O)O1; barrier 16 ± 1 kcal/mol   energy change -58 ± 1 kcal/mol
3. C=C=C(O)OC(C)=O; barrier 60 ± 1 kcal/mol   energy change -25 ± 1 kcal/mol
4. C#CC(O)OC(C)=O; barrier 60 ± 1 kcal/mol   energy change -27 ± 1 kcal/mol